Computed activation energies (gas phase, no zero-point energy; relative to separate molecules; machine-learned potential, ±3 kJ/mol)

Reactions of B/C=C/NC.C#CNOC=O

| product | barrier (kJ/mol) |
|---|---|
| CN/C=C/B/C=C/NOC=O | 40 |
| BCC(C=C=NOC=O)NC | 98 |
| C=C1N[O+](C=O)[BH2-]C1/C=N\C | 171 |
| C=C1C(/C=N\C)[BH2-][NH+]1OC=O | 172 |